[1,2] shift of a group: 12 computed examples (gas phase, electronic energies; closed-shell steps only)

(barrier, reaction energy; kcal/mol)
SN1C=CNC=C1>>SC1C=[NH+][CH-]C=N1  24 ± 2  0 ± 1
C=C[SiH2][C@]1(N)BC[C@H](C)OC1>>C=C[SiH2]C(=[NH2+])[BH-]1COC(C)C1  16 ± 1  9 ± 1
ON1C=CNC=C1>>OC1C=[NH+][CH-]C=N1  19 ± 1  -24 ± 1
C1=C2NCCC2C1>>[C-]1=CCC2CC[NH+]12  64 ± 2  37 ± 1
CC(S)C#CS>>C/C=C(\S)[C]S  62 ± 1  23 ± 1
CCC(O)(CC)PC>>CCC(CC)=[PH](C)O  67 ± 1  9 ± 1
C=C1C(=O)SCC1S>>C=C1[SH+][CH-]CSC1=O  99 ± 2  66 ± 1
C/N=C1/BCOCO1>>C[N+]#C[BH-]1COCO1  14 ± 1  -16 ± 1
CCC(OCCN)SC>>CC[CH-][S+](C)OCCN  86 ± 2  41 ± 1
CC(=O)C/C=C/C(C)(N)[O-]>>CC(=O)C[CH-]C(N)C(C)=O  27 ± 1  15 ± 1
N=C1CCN1S>>N=C1CC[SH]=N1  54 ± 2  10 ± 1
CON1C=CNC=C1>>COC1C=[NH+][CH-]C=N1  17 ± 1  -21 ± 1